Lowest calculated barriers found (gas phase, electronic energies; reactants and products apart; closed-shell steps only)

{
 "reactant": "C=C(N)S.S=C1CC=NN1",
 "reactions_kcal_mol": [
  {
   "product": "NC(=S)CC1CC(=S)NN1",
   "barrier": 14.5,
   "reaction_energy": -26.9,
   "error": 0.7,
   "type": "addition"
  },
  {
   "product": "CC(N)(S)Sc1ccn[nH]1",
   "barrier": 17.7,
   "reaction_energy": -30.8,
   "error": 0.7,
   "type": "addition"
  },
  {
   "product": "NC(=S)CSC1CC=NN1",
   "barrier": 25.9,
   "reaction_energy": -19.4,
   "error": 0.7,
   "type": "addition"
  },
  {
   "product": "NC(S)CSc1ccn[nH]1",
   "barrier": 26.6,
   "reaction_energy": -26.9,
   "error": 0.7,
   "type": "addition"
  },
  {
   "product": "NC(=S)CN1CCC(=S)N1",
   "barrier": 27.9,
   "reaction_energy": -21.4,
   "error": 0.7,
   "type": "addition"
  }
 ]
}


{
 "reactant": "CNS/C=C1/N=C(N)CN1",
 "reactions_kcal_mol": [
  {
   "product": "CN.NC1=NC(C=S)=NC1",
   "barrier": 21.7,
   "reaction_energy": 9.9,
   "error": 0.7,
   "type": "loss of methylamine"
  },
  {
   "product": "C=N.NC1=NC(C=S)NC1",
   "barrier": 48.7,
   "reaction_energy": 23.3,
   "error": 0.7
  }
 ]
}


{
 "reactant": "COC1(N)COC1(C)C",
 "reactions_kcal_mol": [
  {
   "product": "CC1(C)OCC1=N.CO",
   "barrier": 57.3,
   "reaction_energy": 16.6,
   "error": 0.6,
   "type": "loss of methanol"
  },
  {
   "product": "C=C(C)C(N)(CO)OC",
   "barrier": 62.6,
   "reaction_energy": -3.6,
   "error": 0.6
  },
  {
   "product": "C=O.COC(N)=C(C)C",
   "barrier": 63.7,
   "reaction_energy": 14.4,
   "error": 0.6,
   "type": "retro-[2+2] cycloaddition"
  },
  {
   "product": "COC1=COC1(C)C.N",
   "barrier": 79.2,
   "reaction_energy": 25.0,
   "error": 0.6,
   "type": "loss of ammonia"
  }
 ]
}


{
 "reactant": "CNC1C=C(SN=N)NNC1",
 "reactions_kcal_mol": [
  {
   "product": "C=N.CN/C=C/C(=N)SN=N",
   "barrier": 39.5,
   "reaction_energy": 0.4,
   "error": 0.8,
   "type": "retro-[4+2] cycloaddition"
  },
  {
   "product": "CNC(C=N)CC(=N)SN=N",
   "barrier": 67.1,
   "reaction_energy": -17.0,
   "error": 0.9
  },
  {
   "product": "CN/C(=C/C(=N)SN=N)CN",
   "barrier": 73.5,
   "reaction_energy": -26.9,
   "error": 0.8
  }
 ]
}


{
 "reactant": "OCN1CC1S",
 "reactions_kcal_mol": [
  {
   "product": "OCNCC=S",
   "barrier": 31.4,
   "reaction_energy": -11.5,
   "error": 0.4
  },
  {
   "product": "C=O.SC1CN1",
   "barrier": 46.9,
   "reaction_energy": 18.3,
   "error": 0.4,
   "type": "loss of formaldehyde"
  },
  {
   "product": "C=NCC(O)S",
   "barrier": 57.6,
   "reaction_energy": -14.2,
   "error": 0.5
  },
  {
   "product": "OC/N=C/CS",
   "barrier": 58.7,
   "reaction_energy": -18.4,
   "error": 2.1
  },
  {
   "product": "C=NC(S)CO",
   "barrier": 60.2,
   "reaction_energy": -13.7,
   "error": 0.5
  },
  {
   "product": "CN(C=S)CO",
   "barrier": 64.7,
   "reaction_energy": -28.9,
   "error": 0.4
  }
 ]
}


{
 "reactant": "CCC(C)/C=C(/Br)CF",
 "reactions_kcal_mol": [
  {
   "product": "C/C=C/C(Br)CF.C=C",
   "barrier": 59.4,
   "reaction_energy": 23.9,
   "error": 0.6,
   "type": "loss of ethylene"
  },
  {
   "product": "Br.CCC(C)C=C=CF",
   "barrier": 72.0,
   "reaction_energy": 33.1,
   "error": 0.7,
   "type": "loss of hydrogen bromide"
  },
  {
   "product": "C/C=C/C(Br)=C\\F.CC",
   "barrier": 76.4,
   "reaction_energy": 19.2,
   "error": 2.1,
   "type": "loss of ethane"
  },
  {
   "product": "C.CC/C=C/C(Br)=C/F",
   "barrier": 81.3,
   "reaction_energy": 17.4,
   "error": 0.6,
   "type": "loss of methane"
  },
  {
   "product": "C[C@@H]1CC[C@@](Br)(CF)C1",
   "barrier": 104.6,
   "reaction_energy": -20.3,
   "error": 0.7
  }
 ]
}


{
 "reactant": "CNOC(=C=O)C#N",
 "reactions_kcal_mol": [
  {
   "product": "C=N.N#CC(=O)C=O",
   "barrier": 27.0,
   "reaction_energy": -25.9,
   "error": 0.6
  },
  {
   "product": "N#CC(=O)C(=O)CN",
   "barrier": 51.8,
   "reaction_energy": -55.6,
   "error": 0.6
  }
 ]
}


{
 "reactant": "COP(CC=S)C(O)N=N",
 "reactions_kcal_mol": [
  {
   "product": "COP1C=CSNNC1O",
   "barrier": 26.3,
   "reaction_energy": 2.2,
   "error": 0.7
  },
  {
   "product": "CO/P=C/C=S.N/N=C\\O",
   "barrier": 32.0,
   "reaction_energy": 6.5,
   "error": 0.7
  },
  {
   "product": "COP1C=CSN(N)C1O",
   "barrier": 36.8,
   "reaction_energy": -2.3,
   "error": 0.7
  },
  {
   "product": "COP1C[C@@H](S)O[C@@H]1N=N",
   "barrier": 37.4,
   "reaction_energy": -7.3,
   "error": 0.7
  }
 ]
}